Lowest calculated barriers found (gas phase, electronic energies; products apart; closed-shell steps only; machine-learned potential)

COC(N)(P)SC(C)=N

| product | barrier (kcal/mol) | reaction energy (kcal/mol) | kind |
|---|---|---|---|
| CC(=N)S.COC(=N)P | 37.1 ± 0.6 | 5.6 ± 0.6 |  |
| CC(=N)SC(N)=P.CO | 44.8 ± 0.7 | 6.9 ± 0.6 | loss of methanol |
| CC(=N)SC(=N)P.CO | 55.7 ± 0.6 | 9.9 ± 0.6 | loss of methanol |
| CNC(C)=S.NC(=O)P | 66.7 ± 0.7 | -22.4 ± 0.7 |  |

* * *

O=C1OC2=CON12

| product | barrier (kcal/mol) | reaction energy (kcal/mol) | kind |
|---|---|---|---|
| O=C=NC(=O)C=O | 7.9 ± 2.1 | -125.7 ± 0.5 |  |
| O=C=CON=C=O | 18.2 ± 0.5 | -44.8 ± 0.5 |  |

* * *

C[C@@H]1CC2(CCC2)CN[C@@H]1N

| product | barrier (kcal/mol) | reaction energy (kcal/mol) | kind |
|---|---|---|---|
| CC(C=N)CC1(CN)CCC1 | 57.6 ± 0.8 | 14.8 ± 0.8 |  |

* * *

C=C(O)OC(O)O

| product | barrier (kcal/mol) | reaction energy (kcal/mol) | kind |
|---|---|---|---|
| CC(=O)O.O=CO | 17.5 ± 0.3 | -28.0 ± 0.3 | loss of formic acid |
| C=C(O)O.O=CO | 34.5 ± 0.3 | -1.0 ± 0.3 | loss of formic acid |
| C=C(O)OC=O.O | 44.8 ± 0.3 | 2.4 ± 0.3 | loss of water |
| C=C=O.OC(O)O | 45.3 ± 0.3 | 10.8 ± 0.3 | loss of ketene |
| CC(=O)OC(O)O | 47.4 ± 0.3 | -28.0 ± 0.3 | [1,3] hydrogen shift |